Computed reactions and barriers (gas phase, no zero-point energy; products apart; closed-shell steps only)

O=C(F)c1c(Cl)c[cH:3][n:2]1[CH3:1]>>O=C(F)C1=[N:2][CH:3]([CH3:1])C=C1Cl
broken C1–N2; formed C1–C3
energy change +0.67 ± 0.03 eV, barrier 2.66 ± 0.03 eV

O=C(F)[c:3]1c(Cl)cc[n:2]1[CH3:1]>>O=C(F)[C:3]1([CH3:1])C(Cl)=CC=[N:2]1
broken C1–N2; formed C1–C3
energy change +0.57 ± 0.03 eV, barrier 2.97 ± 0.03 eV

Cn1ccc(Cl)[c:1]1[C:2](=O)[F:3]>>Cn1ccc(Cl)[c:1]1[F:3].[O+]#[C-:2]
broken C1–C2, C2–F3; formed C1–F3
energy change +1.23 ± 0.03 eV, barrier 3.70 ± 0.03 eV

ClC(=[O:1])[S:2][CH:3]1CC[CH2:4]1>>C1C[CH:4]=[CH:3]1.ClC([OH:1])=[S:2]
broken S2–C3, C4–H5; formed O1–H5
energy change +1.72 ± 0.02 eV, barrier 2.52 ± 0.02 eV

O=C(Cl)S[CH:1]1[CH2:2][CH2:3][CH2:4]1>>O=C(Cl)S[CH:1]=[CH2:4].[CH2:2]=[CH2:3]
broken C1–C2, C3–C4
energy change +1.07 ± 0.02 eV, barrier 3.04 ± 0.09 eV

O=C(Cl)S[CH:1]1C[CH2:3][CH2:2]1>>O=C(Cl)S[CH2:1]C[CH:3]=[CH2:2]
broken C1–C2, C3–H4; formed C1–H4
energy change -0.13 ± 0.02 eV, barrier 3.25 ± 0.09 eV

O=C(Cl)[S:1][CH:2]1CC[CH2:3]1>>C1C[CH:3]=[CH:2]1.O=C(Cl)[SH:1]
broken S1–C2, C3–H4; formed S1–H4
energy change +1.37 ± 0.02 eV, barrier 3.53 ± 0.09 eV

S=C1SC[C@H:1]2[SiH2:2][C@@H:3]12>>S=C1SC[C:1]([SiH3:2])=[CH:3]1
broken C1–H4, Si2–C3; formed Si2–H4
energy change -0.62 ± 0.02 eV, barrier 2.01 ± 0.02 eV

C1S[C:2](=[S:1])[C@H]2[C@@H]1[SiH2:3]2>>C1S[C@@:2]2([SH:1])[C@H]3[C@@H]1[Si@@H:3]32
broken Si3–H4; formed S1–H4, C2–Si3
energy change +0.74 ± 0.02 eV, barrier 2.12 ± 0.02 eV

[SiH2]1[C@@H:3]2[CH2:2]SC(=[S:1])[C@H:4]12>>[SiH2]1[CH:3]=[CH:2]SC([SH:1])=[CH:4]1
broken C2–H5, C3–C4; formed S1–H5
energy change -0.42 ± 0.02 eV, barrier 2.40 ± 0.02 eV

C1SC(=[S:1])[C@@H:2]2[SiH2][C@H]12>>C1SC([SH:1])=[C:2]2[SiH2]C12
broken C2–H3; formed S1–H3
energy change +1.04 ± 0.02 eV, barrier 2.51 ± 0.02 eV

S=[C:1]1[C@@H]2[SiH2][C@@H]2[CH2:3][S:2]1>>S=[CH:1][C@@H]1[SiH2][C@@H]1[CH:3]=[S:2]
broken C1–S2, C3–H4; formed C1–H4
energy change +1.11 ± 0.02 eV, barrier 3.15 ± 0.09 eV

CC(C)C(=[CH2:1])[O:2][C:3](=O)CN>>CC(C)C([CH2:1][C:3](=O)CN)=[O:2]
broken O2–C3; formed C1–C3
energy change -0.23 ± 0.03 eV, barrier 2.16 ± 0.03 eV

CC(C)[C:2](OC(=O)C[NH2:3])=[CH2:1]>>CC(C)[C:2]1([CH3:1])OC(=O)C[NH:3]1
broken N3–H4; formed C1–H4, C2–N3
energy change -0.83 ± 0.03 eV, barrier 2.40 ± 0.03 eV

CC(C)[C:2](=[CH2:1])[O:3]C(CN)=[O:4]>>CC(C)[C:2]#[CH:1].NCC(=[O:3])[OH:4]
broken C1–H5, C2–O3; formed O4–H5
energy change +1.14 ± 0.03 eV, barrier 2.48 ± 0.03 eV

C=C(OC(=[O:1])[CH2:2]N)C(C)C>>C=C(O/C([OH:1])=[CH:2]\N)C(C)C
broken C2–H3; formed O1–H3
energy change +0.97 ± 0.03 eV, barrier 3.25 ± 0.03 eV

C[CH:3](C)[C:2](OC(=O)CN)=[CH2:1]>>C[C:3]1(C)[CH2:1][CH:2]1OC(=O)CN
broken C3–H4; formed C1–C3, C2–H4
energy change +0.33 ± 0.03 eV, barrier 3.36 ± 0.03 eV

C[CH:4](C)C(O[C:2](CN)=[O:3])=[CH2:1]>>C[C:4](C)=C1O[CH:2](CN)[O:3][CH2:1]1
broken C4–H5; formed C1–O3, C2–H5
energy change +0.56 ± 0.03 eV, barrier 3.64 ± 0.03 eV